Calculated reactions, lowest barriers found (gas phase, no zero-point energy; reactants and products apart; machine-learned potential, ±0.8 kcal/mol)

# N#CCc1cccs1.O=COO

| product | barrier (kcal/mol) | reaction energy (kcal/mol) |
|---|---|---|
| N#CCC1=CC=CS1=O.O=CO | 20.5 | -25.0 |
| OOC(O)N=C=Cc1cccs1 | 47.9 | 22.0 |